Loss of carbon monoxide, calculated barrier and reaction energy (gas phase, electronic energies; products apart; closed-shell steps only; ±0.03 eV)

barrier, reaction energy in eV
C=CN[SiH2]C(=O)/C=C/C>>C=CN[SiH2]/C=C/C.[C-]#[O+]  2.41  0.01
O=Cn1cccc1>>[C-]#[O+].c1cc[nH]c1  3.49  0.32
C=C(O)C(=O)C(=O)F>>C=C(O)C(=O)F.[C-]#[O+]  2.05  -0.13
CC1(C(O)=C=O)CC[SiH2]1>>CC1=C(O)[SiH2]CC1.[C-]#[O+]  1.26  -1.32